Lowest calculated barriers found (gas phase, electronic energies; products apart; closed-shell steps only; machine-learned potential)

reactant: CC(=N)/C=C1\CCSC1
product: C/C(N)=C/C1=CCSC1
reaction energy: -2.4 ± 0.6 kcal/mol
barrier: 28.4 ± 0.6 kcal/mol

reactant: CC(=N)/C=C1\CCSC1
product: C/C(N)=C/[C@@]12CS[C@@H]1C2
reaction energy: 25.1 ± 0.6 kcal/mol
barrier: 61.3 ± 0.7 kcal/mol

reactant: CC(=N)/C=C1\CCSC1
product: CC(N)=C=C1CCSC1
reaction energy: 17.6 ± 0.6 kcal/mol
barrier: 67.5 ± 0.6 kcal/mol


reactant: CN[C@@H](O)[C@@H](O)F
product: CNC(O)C=O.F
reaction energy: 13.7 ± 0.5 kcal/mol
barrier: 52.9 ± 0.5 kcal/mol

reactant: CN[C@@H](O)[C@@H](O)F
product: C/N=C/C(O)F.O
reaction energy: 13.2 ± 0.5 kcal/mol
barrier: 60.3 ± 0.5 kcal/mol

reactant: CN[C@@H](O)[C@@H](O)F
product: CN/C(O)=C\O.F
reaction energy: 23.1 ± 0.5 kcal/mol
barrier: 63.8 ± 0.5 kcal/mol


reactant: CCC1=C[C@@H](C)[C@@H](C)ON1
product: CCC1=CC(C)C(C)[NH+]1[O-]
reaction energy: 15.2 ± 0.7 kcal/mol
barrier: 63.7 ± 2.1 kcal/mol


reactant: C=CC1=C(Br)C(=N)O1
product: C=CC(=O)C(Br)=C=N
reaction energy: -8.2 ± 0.6 kcal/mol
barrier: 11.9 ± 0.6 kcal/mol